Computed barriers for different R in [R]C=C=O with phosphine (addition) (electronic energies, gas phase; relative to separate molecules; lowest routes found)

R = benzyl: O=C=CCc1ccccc1.P → O=C(P)CCc1ccccc1

barrier, reaction energy (kcal/mol)
acetyl: 52.5 ± 0.5, -20.0 ± 0.5
difluoromethyl: 48.2 ± 0.5, -26.9 ± 0.5
trifluoromethyl: 44.8 ± 0.6, -26.0 ± 0.6
ethynyl: 44.1 ± 0.4, -24.8 ± 0.4
formyl: 51.2 ± 0.5, -18.4 ± 0.4
silyl: 51.4 ± 0.3, -18.4 ± 0.4
mercapto: 48.5 ± 0.4, -26.6 ± 0.4
trimethylsilyl: 48.0 ± 0.6, -19.6 ± 0.6
H: 49.6 ± 0.3, -26.0 ± 0.3
methoxycarbonyl: 52.6 ± 0.6, -19.9 ± 0.6
2-hydroxyethyl: 45.1 ± 0.5, -26.6 ± 0.5
hydroxy: 41.3 ± 0.4, -40.4 ± 0.4
benzyl: 46.6 ± 0.8, -28.1 ± 0.8
4-(trifluoromethyl)phenyl: 51.3 ± 1.0, -23.7 ± 1.0
carboxymethyl: 43.6 ± 0.6, -28.6 ± 0.6